Easiest calculated reactions found for CC(C)C=[N+]=[N-], by partner (electronic energies, gas phase; reactants and products apart; machine-learned potential, ±0.7 kcal/mol)

| partner | products | barrier (kcal/mol) | reaction energy (kcal/mol) |
|---|---|---|---|
| hydrogen chloride | CC(C)CCl.N#N | 8.0 | -66.5 |
| 1,3-butadiene | C=C[C@H]1C[C@@H](C(C)C)N=N1 | 12.4 | -36.0 |
| methyl hydroperoxide | CO/N=N\C(O)C(C)C | 20.1 | -59.2 |
| 2-methoxybutadiene | C=C(OC)C1CN1/N=C/C(C)C | 27.1 | -6.6 |
| trimethylamine | CC(C)[CH-][N+](C)(C)C.N#N | 29.7 | +4.2 |